Calculated barriers (gas phase, electronic energies; relative to separate molecules; closed-shell steps only; from a machine-learned potential)

S[C@:1]12CCN[C@H:2]1[NH:3][CH2:4]2>>S[C:1]1=[CH:2]NCC1.[NH:3]=[CH2:4]
broken C1-C4, C2-N3
Ea = 54.3 ± 0.6 kcal/mol

S[C@]12CC[NH:1][C@H:2]1[NH:3]C2>>SC1(C[NH2:3])CC[N:1]=[CH:2]1
broken N1-H4, C2-N3; formed N3-H4
Ea = 56.9 ± 0.6 kcal/mol

C1C[C@:2]2([SH:1])CN[C@@H:3]2N1>>C1C[C:2](=[S:1])CN[CH2:3]N1
broken S1-H4, C2-C3; formed C3-H4
Ea = 64.5 ± 0.6 kcal/mol

S[C@:1]12CCN[C@H:2]1[NH:3][CH2:4]2>>S[C:1](CCN[CH:2]=[NH:3])=[CH2:4]
broken C1-C2, N3-C4
Ea = 67.8 ± 0.6 kcal/mol

C1C[C@@:2]2([SH:1])[C@@H](N1)N[CH2:3]2>>C1C[C:2](=[S:1])C(N[CH3:3])N1
broken S1-H4, C2-C3; formed C3-H4
Ea = 68.7 ± 0.6 kcal/mol

S[C@@]12CN[C@@H]1[NH:2]C[CH2:1]2>>S[C@@]12CN[C@@H]1[NH2+:2]C[CH-:1]2
broken C1-H3; formed N2-H3
Ea = 78.0 ± 0.6 kcal/mol

* * *

C=C(C)[C:1]#C[S:2][N:3](C)[CH3:4]>>C=C(C)[CH:1]=C=[S:2].C[N:3]=[CH2:4]
broken S2-N3, C4-H5; formed C1-H5
Ea = 36.2 ± 0.6 kcal/mol

CC(C#C[S:2][N:3](C)C)=[CH2:1]>>CC(=C=C=[S:2])[CH2:1][N:3](C)C
broken S2-N3; formed C1-N3
Ea = 55.7 ± 0.6 kcal/mol

* * *

CC(C(Cl)=[CH2:1])=[C:2]=S>>CC1=C(Cl)[CH2:1][C:2]1=S
formed C1-C2
Ea = 27.2 ± 0.5 kcal/mol

C=[C:1](C(C)=[C:3]=S)[Cl:2]>>C=[C:1]=C(C)[C:3](=S)[Cl:2]
broken C1-Cl2; formed Cl2-C3
Ea = 44.1 ± 0.5 kcal/mol

C[C:3]([C:2](Cl)=[CH2:1])=[C:4]=S>>C[C@@:3]12[CH2:1][C@@:2]1(Cl)[C:4]2=S
formed C1-C3, C2-C4
Ea = 58.1 ± 0.5 kcal/mol

CC(=C=S)[C:2](=[CH2:1])[Cl:3]>>CC(=C=S)[C:2]#[CH:1].[ClH:3]
broken C1-H4, C2-Cl3; formed Cl3-H4
Ea = 60.3 ± 0.5 kcal/mol

S=[C:3]=C(C(Cl)=[CH2:1])[CH3:2]>>S=[C:3]1/C(=C(\Cl)[CH3:1])[CH2:2]1
broken C2-H4; formed C1-H4, C2-C3
Ea = 68.4 ± 0.5 kcal/mol

C=C(Cl)C([CH3:1])=[C:2]=[S:3]>>C=C(Cl)C1=[C:2]([SH:3])[CH2:1]1
broken C1-H4; formed C1-C2, S3-H4
Ea = 79.7 ± 0.5 kcal/mol

* * *

C[C@:1]1([OH:2])[C@H](C=S)CN[O:3]1>>C[C:1](C(C=S)CN[OH:3])=[O:2]
broken C1-O3, O2-H4; formed O3-H4
Ea = 47.0 ± 0.6 kcal/mol

C[C@:1]1([OH:2])ONC[C@@H:3]1C=S>>C[C:1](ONC[CH2:3]C=S)=[O:2]
broken C1-C3, O2-H4; formed C3-H4
Ea = 52.1 ± 0.6 kcal/mol

C[C@@]1(O)[C@@H](C=S)[CH2:3][NH:2][O:1]1>>CC(O)(C(C=S)[CH:3]=[NH:2])[OH:1]
broken O1-N2, C3-H4; formed O1-H4
Ea = 71.8 ± 0.6 kcal/mol

C[C@]1([OH:1])ONC[C@@H]1[CH:2]=[S:3]>>C[C@]12ONC[C@@H]1[C@@H:2]([SH:3])[O:1]2
broken O1-H4; formed O1-C2, S3-H4
Ea = 89.2 ± 0.6 kcal/mol

* * *

CCCC[CH:1]=[NH:2].C[C:3]1=C([SH:4])PC1>>CCCC[CH2:1][NH:2][C:3]1(C)CPC1=[S:4]
broken S4-H5; formed C1-H5, N2-C3
Ea = 26.7 ± 0.8 kcal/mol

CC1=[C:3](S)P[CH2:4]1.CCCC[CH:1]=[NH:2]>>CCCC[CH2:1][NH:2][C:3]1(S)P[CH:4]=C1C
broken C4-H5; formed C1-H5, N2-C3
Ea = 46.0 ± 0.8 kcal/mol

* * *

CC(=[C:1]=O)[C:2](N)(CN)[N:3](O)[CH3:4]>>C/C([CH:1]=O)=[C:2](/N)CN.O[N:3]=[CH2:4]
broken C2-N3, C4-H5; formed C1-H5
Ea = 45.8 ± 0.8 kcal/mol

CC(=C=O)C(N)(CN)[N:1]([CH3:2])[OH:3]>>CC(=C=O)C(N)(CN)[N:1]=[CH2:2].[OH2:3]
broken N1-O3, C2-H4; formed O3-H4
Ea = 57.1 ± 0.8 kcal/mol

CC(=[C:1]=O)[C:2](N)(N(C)O)[CH2:3][NH2:4]>>C/C([CH:1]=O)=[C:2](\N)N(C)O.[CH2:3]=[NH:4]
broken C2-C3, N4-H5; formed C1-H5
Ea = 60.7 ± 0.8 kcal/mol

* * *

Cl[C:3]1=C[CH2:4]SS1.NC(O)[CH:1]=[O:2]>>N[C@@H](O)[C@H:1]([OH:2])[C@@:3]1(Cl)C=[CH:4]SS1
broken C4-H5; formed C1-C3, O2-H5
Ea = 35.5 ± 0.8 kcal/mol

Cl[C:3]1=[CH:4]CSS1.N[CH:1](O)C=[O:2]>>N/[C:1](O)=C/[O:2][C@H:4]1CSS[C@@H:3]1Cl
broken C1-H5; formed O2-C4, H5-C3
Ea = 39.0 ± 0.8 kcal/mol

Cl[C:3]1=C[CH2:4]SS1.NC(O)[CH:1]=[O:2]>>N[C@@H](O)[C@@H:1]([OH:2])[C@@:3]1(Cl)C=[CH:4]SS1
broken C4-H5; formed C1-C3, O2-H5
Ea = 39.3 ± 0.8 kcal/mol

Cl[C:2]1=C[CH2:3][S:4]S1.O=CC(O)[NH2:1]>>O=C[C@@H](O)[NH2+:1][C@:2](Cl)(C=[CH2:3])S[S-:4]
broken C3-S4; formed N1-C2
Ea = 45.9 ± 0.8 kcal/mol

ClC1=[CH:3]C[S:4][S:5]1.NC(O)[CH:1]=[O:2]>>N[C@@H](O)[C@@H:1]1[O:2][S:4]C[C@H:3]1C(Cl)=[S:5]
broken S4-S5; formed C1-C3, O2-S4
Ea = 48.7 ± 0.8 kcal/mol

Cl[C:2]1=[CH:3]CSS1.NC(C=O)[OH:1]>>N[C@@H](C=O)[O:1][C@@H:3]1CSS[C@H:2]1Cl
broken O1-H4; formed O1-C3, H4-C2
Ea = 56.4 ± 0.8 kcal/mol

* * *

CC(/C=[CH:1]/CO)=[CH:2]/[SiH3]>>CC1=C[C@@H:1](CO)[C@H:2]1[SiH3]
formed C1-C2
Ea = 41.9 ± 0.6 kcal/mol

CC(/C=[CH:1]/CO)=[CH:2]/[SiH3:3]>>CC1=C[CH:1](CO)[SiH2:3][CH2:2]1
broken Si3-H4; formed C1-Si3, C2-H4
Ea = 63.0 ± 0.6 kcal/mol

CC(=C/[SiH3])/[CH:1]=[CH:2]/C[OH:3]>>C/C(=C/[SiH3])[CH2:1][CH:2]1C[O:3]1
broken O3-H4; formed C1-H4, C2-O3
Ea = 74.6 ± 0.6 kcal/mol

CC(/C=C/[CH2:1]O)=[CH:2]/[SiH3]>>C/C(=C\C=[CH:1]\O)[CH2:2][SiH3]
broken C1-H3; formed C2-H3
Ea = 84.3 ± 0.6 kcal/mol

* * *

CCO[C:2](C)([BH2:1])[CH2:3]C>>CC/[O+]=[C:2](\C)[CH:3](C)[BH3-:1]
broken B1-C2, C3-H4; formed B1-C3, B1-H4
Ea = 17.1 ± 0.6 kcal/mol

CCO[C:2](CC)([BH2:1])[CH3:3]>>CC/[O+]=[C:2](/CC)[CH2:3][BH3-:1]
broken B1-C2, C3-H4; formed B1-C3, B1-H4
Ea = 23.4 ± 0.6 kcal/mol

CC[C:2](C)(OC[CH3:3])[BH2:1]>>CC[CH:2](C)OC[CH2:3][BH2:1]
broken B1-C2, C3-H4; formed B1-C3, C2-H4
Ea = 43.2 ± 0.6 kcal/mol

CC[C:2](C)(O[CH2:3]C)[BH2:1]>>CC[C@H:2](C)O[C@@H:3](C)[BH2:1]
broken B1-C2, C3-H4; formed B1-C3, C2-H4
Ea = 62.6 ± 0.6 kcal/mol

* * *

C[C@H]1CN[C@@H:1]2[O:2][C@H:3]12>>CC1CN[CH2:1][C:3]1=[O:2]
broken C1-O2, C3-H4; formed C1-H4
Ea = 33.7 ± 0.5 kcal/mol

C[C@@H]1C[NH:1][C@@H:2]2[C@H]1[O:3]2>>C[C@@H]1C[N:1]=[CH:2][C@H]1[OH:3]
broken N1-H4, C2-O3; formed O3-H4
Ea = 58.4 ± 0.5 kcal/mol

C[C@H:1]1CN[C@@H]2[O:2][C@@H:3]21>>C[C:1]1=[CH:3]C([OH:2])NC1
broken C1-H4, O2-C3; formed O2-H4
Ea = 62.2 ± 0.5 kcal/mol

C[C@H]1C[NH:1][C@@H:2]2[O:3][C@H:4]12>>C[C@H]1C[NH:1][C@@H:4]1[CH:2]=[O:3]
broken N1-C2, O3-C4; formed N1-C4
Ea = 64.7 ± 0.5 kcal/mol

C[C@@H]1CN[C@H:1]2[O:2][C@@H:3]12>>CC1CN[C:1](=[O:2])[CH2:3]1
broken C1-H4, O2-C3; formed C3-H4
Ea = 71.0 ± 2.1 kcal/mol

C[C@@H]1C[NH:1][C@H:2]2O[C@@H:3]12>>CC1C[N:1]=[CH:2]O[CH2:3]1
broken N1-H4, C2-C3; formed C3-H4
Ea = 92.7 ± 0.5 kcal/mol

* * *

O=[C:3]1CC[CH:2]1N=[O:1]>>O=[C:3]1CC[CH:2]=N[O:1]1
broken C2-C3; formed O1-C3
Ea = 27.1 ± 0.5 kcal/mol

O=[C:4]1[CH:2](N=[O:1])C[CH2:3]1>>O=[C:4]=[CH:3]C/[CH:2]=N\[OH:1]
broken C2-C4, C3-H5; formed O1-H5
Ea = 31.6 ± 0.5 kcal/mol

O=[N:1][CH:2]1C[CH2:3][C:4]1=O>>O=[C:4]=[CH:3]C/[CH:2]=[NH+:1]/[O-]
broken C2-C4, C3-H5; formed N1-H5
Ea = 46.1 ± 0.5 kcal/mol

O=C1C[CH2:3][CH:2]1[N:1]=O>>O=C1C[CH:3]=[CH:2]1.O=[NH:1]
broken N1-C2, C3-H4; formed N1-H4
Ea = 48.5 ± 0.5 kcal/mol

O=C1CC[CH:2]1N=[O:1]>>O=C1CC/[C:2]1=N/[OH:1]
broken C2-H3; formed O1-H3
Ea = 50.4 ± 0.5 kcal/mol

* * *

CC([CH:3]1C(=[CH2:1])[O:2]1)=[S:4]>>CC1=[CH:3]C(=[O:2])[CH2:1][S:4]1
broken O2-C3; formed C1-S4
Ea = 26.9 ± 2.1 kcal/mol

C[C:4]([CH:3]1C(=[CH2:1])[O:2]1)=[S:5]>>C[C@:4]12[CH2:1]C(=[O:2])[C@H:3]1[S:5]2
broken O2-C3; formed C1-C4, C3-S5
Ea = 30.0 ± 0.5 kcal/mol

C=C1[O:1][CH:2]1C(C)=[S:3]>>C=C([O-:1])[CH:2]1C(C)=[S+:3]1
broken O1-C2; formed C2-S3
Ea = 36.5 ± 2.1 kcal/mol

C=C1O[CH:1]1C(C)=[S:2]>>C=C1O/[C:1]1=C(\C)[SH:2]
broken C1-H3; formed S2-H3
Ea = 60.1 ± 0.5 kcal/mol

C=C1OC1C([CH3:1])=[S:2]>>C=C1OC1C(=[CH2:1])[SH:2]
broken C1-H3; formed S2-H3
Ea = 60.8 ± 0.5 kcal/mol

CC([CH:3]1O[C:2]1=[CH2:1])=[S:4]>>C/C(=[CH:3]\O[C:2]#[CH:1])[SH:4]
broken C1-H5, C2-C3; formed S4-H5
Ea = 63.1 ± 0.5 kcal/mol